[R]C=CC=CC=O (ring closure (ring of 4)): computed barriers against R (gas phase, no zero-point energy; lowest routes found)

R = allyl: C=CC/C=C/C=C\C=O → C=CC[C@H]1C=C[C@H]1C=O

barrier, reaction energy (kcal/mol)
hydroxy: 34.9 ± 0.3, 16.2 ± 0.3
methyl: 38.4 ± 0.3, 15.1 ± 0.3
allyl: 39.1 ± 0.4, 14.6 ± 0.4
cyano: 40.1 ± 0.6, 14.7 ± 0.6
silyl: 40.7 ± 0.5, 14.4 ± 0.5
dihydroxyboryl: 40.8 ± 0.6, 15.9 ± 0.6